Isomers, calculated energies in kJ/mol (gas phase, no zero-point energy; best shapes found; ±1.5 kJ/mol)

isomer,energy
CC(=O)/C=C/C=C\C=O,0
CC(=O)C=C=CC(C)=O,34
CO/C=C/C#CC(C)=O,141
CC(=O)C=C=CC1CO1,154
C/C(O)=C/C#CC1CO1,181